Isomers by computed energy, kJ/mol (electronic energies, gas phase; best shapes found; ±2 kJ/mol)

COC(=O)/C(C)=C/N  0
COC(=O)C(C)C=N  24
CO/C(O)=C(/C)C=N  108
COC1=C(C)C(N)O1  175

C/C=C1\N=CSCS1  0
C=CC1=NCSCS1  17
C=N/C(=C/C)SC=S  79
C1=C2SCSCN2C1  113
C=CC(N=C)SC=S  116
C=C=C1NCSCS1  127

C/C(N)=N\C(C)=C(/C)N  0
CC(=N)N/C(C)=C(\C)N  7
C=C(N)/N=C(/C)C(C)N  46
CC1=N[C@](C)(N)[C@@]1(C)N  52
C=C(N)/C(C)=N\C(C)N  52

C=C1CCN2C(Cl)CCN12  0
C=C=NCCC(Cl)N1CC1  113
C#CNCCC(Cl)N1CC1  170
C=C1NCCC(Cl)[N+]12[CH-]C2  262